Isomers, calculated energies in kcal/mol (gas phase, no zero-point energy; best shapes found)

OC1=C(O)N=NC1 < O=C1CN=NC1O < N=NCC(=O)C=O < O[C@@]12CN=N[C@@H]1O2 < N#[N+]C/C([O-])=C\O < O=C1C[NH+]=NC1[O-]
0, 1 ± 1, 10 ± 1, 19 ± 1, 33 ± 2, 36 ± 1

---

C[C@@H]1CCC=C1[Si@@H](N)O < CC(C)=C1CCO[SiH]1N < C=CC(=C(C)C)[SiH](N)O < C=C[C@@]1(C(C)C)O[Si@H]1N
0, 12 ± 1, 17 ± 1, 45 ± 1

---

COC/C(=[NH+]/N(C)[O-])C(C)=N < COCc1[nH]n(C)o[nH]c1C < C[N-]O/[NH+]=C(/C)C(=N)COC
0, 3 ± 1, 38 ± 2

---

CN([S-])C(=[NH2+])C(Cl)C(=O)F < CN(SC(=O)F)/C(N)=C\Cl < C/N=C(/N)C(Cl)OC(F)=S < C[NH+](SC(=O)F)/C([NH-])=C\Cl
0, 4 ± 1, 7 ± 1, 51 ± 1